Calculated reaction energies (gas phase, no zero-point energy; ±2 kcal/mol)

reactant: N#CC(C#CN=S)=C1CC1
product: C=C1CSN=C=C=C1C#N
reaction energy: -31 kcal/mol

reactant: N#CC(C#CN=S)=C1CC1
product: N#CC(=C=CN=S)C1=CC1
reaction energy: 15 kcal/mol